Calculated reaction energies (gas phase, electronic energies)

From CC1=NC2=C(C2)C1(C)C[SiH3]
1. C=C1[C]N=C(C)C1(C)C[SiH3]; reaction energy -2 ± 2 kcal/mol
2. CC1=C2CC2=NC1(C)C[SiH3]; reaction energy 4 ± 1 kcal/mol
3. C=C1N=C(C)C(C)=C1C[SiH3]; reaction energy -77 ± 1 kcal/mol
4. C=C1N=C(C)C(C[SiH3])=C1C; reaction energy -77 ± 1 kcal/mol
5. CC1(C)N=C2CC2=C1C[SiH3]; reaction energy 2 ± 1 kcal/mol